Computed reactions, easiest found (electronic energies, gas phase; reactants and products apart; closed-shell steps only)

reaction, barrier, reaction energy (kJ/mol)
O=C1OCC1C(F)(F)F>>C=CC(F)(F)F.O=C=O,177 ± 3,-64 ± 3
O=C1OCC1C(F)(F)F>>C=O.O=C=CC(F)(F)F,247 ± 3,+145 ± 3
O=C1OCC1C(F)(F)F>>O=C(F)OCC=C(F)F,306 ± 3,+37 ± 3
O=C1OCC1C(F)(F)F>>F.O=C1OCC1=C(F)F,315 ± 3,+135 ± 3
O=C1OCC1C(F)(F)F>>O=C=C(CO)C(F)(F)F,347 ± 3,+65 ± 3
O=C1OCC1C(F)(F)F>>OC1=C(C(F)(F)F)CO1,378 ± 3,+121 ± 3
C/C=C/C(=C/N(C)C)NC>>C=[NH+][C-](/C=C/C)CN(C)C,316 ± 9,+95 ± 3
C/C=C/C(=C/N(C)C)NC>>C=CC=C=CN(C)C.CN,351 ± 3,+143 ± 3
C/C=C/C(=C/N(C)C)NC>>CC1CN/C(=C\N(C)C)C1,437 ± 3,-70 ± 3
CCc1nccn(C)c1=S>>C/C=C1\NC=CN(C)C1=S,319 ± 3,+57 ± 3
CCC(C)C(C)(C)SC>>C=C(C)C(C)CC.CS,283 ± 3,+86 ± 3
CCC(C)C(C)(C)SC>>C.C[C@@H]1SC(C)(C)[C@H]1C,374 ± 9,+37 ± 3
CCC(C)C(C)(C)SC>>C.C=CC(C)C(C)(C)S,394 ± 9,+75 ± 3
CCC(C)C(C)(C)SC>>C.CC/C(C)=C(/C)SC,483 ± 3,+69 ± 3
C#CC(O)O.OOC(O)CS>>C=C(OOC(O)CS)C(O)O,206 ± 3,-154 ± 3
C#CC(O)O.OOC(O)CS>>C=C(SCC(O)OO)C(O)O,239 ± 3,-165 ± 3
C=CC1CC(=C=C=O)O1>>C=CC=C.O=C=C=C=O,146 ± 8,-53 ± 2
C=CC1CC(=C=C=O)O1>>C=C=C=C=O.C=CC=O,208 ± 9,+93 ± 2
C=CC1CC(=C=C=O)O1>>C=CC1C=C(C=C=O)O1,326 ± 2,+9 ± 2